Calculated reaction energies (gas phase, electronic energies; products apart; closed-shell steps only; ±0.03 eV)

reaction, reaction energy (eV)
NC1=C2CC1CCO2>>N[C][C@@]12C[C@@H]1CCO2,-0.86
NC1=C2CC1CCO2>>C=C.NC1=CCC1=O,-1.36
NC1=C2CC1CCO2>>C=C1OCCC=C1N,-2.68
CCN(C)C(O)(CCN)OC>>CCN(C)C(=O)CCN.CO,-0.18
CCN(C)C(O)(CCN)OC>>CCN(C)/C(=C/CN)OC.O,0.90
CCN(C)C(O)(CCN)OC>>CCN(C)C.NCCC(=O)O,-0.37
CCN(C)C(O)(CCN)OC>>C=C.CNC(O)(CCN)OC,0.96
ClCC1=NCSCC1Cl>>Cl.ClCC1=CCSC=N1,0.49
ClCC1=NCSCC1Cl>>C=N[C@@]1(CCl)SC[C@H]1Cl,0.72
ClCC1=NCSCC1Cl>>C=N/C(=C\Cl)CCl.C=S,2.15
ClCC1=NCSCC1Cl>>C=C1N=CSCC1Cl.Cl,0.47
ClCC1=NCSCC1Cl>>Cl/C=C1/NCSCC1Cl,0.33
ClCC1=NCSCC1Cl>>C=N[C@@]1(CCl)SC[C@@H]1Cl,0.64
ClCC1=NCSCC1Cl>>C=N/C(=C/Cl)C(Cl)CS,0.97
ClCC1=NCSCC1Cl>>C=N[C@@H](CCl)[C@@H](Cl)C=S,1.03
ClCC1=NCSCC1Cl>>C=N/C(=C\Cl)C(Cl)CS,0.99
ClCC1=NCSCC1Cl>>CC(Cl)/C(CCl)=N\C=S,0.53
C=C(C)C(C)(O)C(=C)N>>C[C@@]1(O)[C@]2(C)CC[C@]12N,0.67
C=C(C)C(C)(O)C(=C)N>>CC1(C)CC(=N)C1(C)O,-0.07
C=C(C)C(C)(O)C(=C)N>>C=C(C)C(=C)C(=C)N.O,0.57
C=C(C)C(C)(O)C(=C)N>>C#CN.CC(C)=C(C)O,1.80
OCC1(Cl)CO1>>O=C(CO)CCl,-0.97
OCC1(Cl)CO1>>Cl.O/C=C1/CO1,1.29
OCC1(Cl)CO1>>[CH2-]/[O+]=C(/Cl)CO,2.12
OCC1(Cl)CO1>>O=CC(Cl)CO,-0.83
OCC1(Cl)CO1>>O/C=C(/Cl)CO,-0.50
CC/C(=C\NO)CC(S)Br>>Br.CC/C(=C\NO)CC=S,0.78
CC/C(=C\NO)CC(S)Br>>CC/C(=C\NO)C[CH-][SH+]Br,1.16
CC/C(=C\NO)CC(S)Br>>Br.CCC(/C=C/S)=C\NO,0.61
CC/C(=C\NO)CC(S)Br>>CC[C@@](O)(C=N)C[C@@H](S)Br,-1.73
CC/C(=C\NO)CC(S)Br>>CC[C@@]1(CNO)C[C@H](Br)S1,-0.14
CC/C(=C\NO)CC(S)Br>>C.C=C(/C=N/O)CC(S)Br,0.23
C[C@@]1(F)C[C@H]1F>>C=CC(C)(F)F,-0.83
C[C@@]1(F)C[C@H]1F>>C=C1CC1F.F,1.12
C[C@@]1(F)C[C@H]1F>>CC(F)/C=C/F,-0.41
C[C@@]1(F)C[C@H]1F>>C/C(F)=C\CF,-0.45
C[C@@]1(F)C[C@H]1F>>CC1=CC1F.F,1.15
C[C@@]1(F)C[C@H]1F>>CC1(F)C=C1.F,1.23
C[C@@]1(F)C[C@H]1F>>CC1=C(F)C1.F,1.68
NC1=C[C@@H]2ON[C@H](N1)O2>>NC1=[NH+]C([O-])NOC=C1,1.08
NC1=C[C@@H]2ON[C@H](N1)O2>>N=C(N)C(C=O)NC=O,-2.25
NC1=C[C@@H]2ON[C@H](N1)O2>>NC1=CC(O)ONC=N1,0.22